Easiest reactions found, calculated (gas phase, electronic energies; products apart; closed-shell steps only; ±2 kJ/mol)

{
 "reactant": "CC(C)(Cl)C(O)Cl",
 "reactions_kj_mol": [
  {
   "product": "CC(C)(Cl)C=O.Cl",
   "barrier": 160,
   "reaction_energy": 50,
   "type": "loss of hydrogen chloride"
  },
  {
   "product": "C=C(C)C(O)Cl.Cl",
   "barrier": 212,
   "reaction_energy": 89,
   "type": "loss of hydrogen chloride"
  },
  {
   "product": "CC(C)=C(O)Cl.Cl",
   "barrier": 248,
   "reaction_energy": 84,
   "type": "loss of hydrogen chloride"
  },
  {
   "product": "CC(C)(Cl)C(=O)Cl.[H][H]",
   "barrier": 383,
   "reaction_energy": 93,
   "type": "loss of hydrogen"
  },
  {
   "product": "CC(C)Cl.O=CCl",
   "barrier": 395,
   "reaction_energy": 56
  }
 ]
}

* * *

{
 "reactant": "CCC(C)(COC)CPN",
 "reactions_kj_mol": [
  {
   "product": "CCC(C)(C)COC.N=P",
   "barrier": 371,
   "reaction_energy": 127
  },
  {
   "product": "C=O.CCC(C)(C)CPN",
   "barrier": 372,
   "reaction_energy": 39,
   "type": "loss of formaldehyde"
  },
  {
   "product": "C.CCC1(C)COP(N)C1",
   "barrier": 381,
   "reaction_energy": -127,
   "type": "loss of methane"
  }
 ]
}